Reactions found by calculation (gas phase, no zero-point energy; relative to separate molecules)

reactant: N#CC(=O)C(=O)S[C@@:1]12[CH2:2][C@@H:3]1[NH:4]2
product: N#CC(=O)C(=O)S[C:1](=[CH2:2])[CH:3]=[NH:4]
bonds: broken C1–N4, C2–C3
reaction energy: -41.4 ± 0.8 kcal/mol
barrier: 30.1 ± 0.8 kcal/mol

reactant: N#CC(=O)C(=O)S[C@@:1]12[CH2:2][C@@H:3]1[NH:4]2
product: N#CC(=O)C(=O)S[C:1]([CH:3]=[CH2:2])=[NH:4]
bonds: broken C1–C2, C3–N4
reaction energy: -42.3 ± 0.8 kcal/mol
barrier: 30.7 ± 0.8 kcal/mol

reactant: N#CC(=O)C(=O)S[C@:1]12C[C@H:2]1[NH:3]2
product: N#CC(=O)C(=O)S[CH:1]1C[CH:2]=[N:3]1
bonds: broken C1–C2, N3–H4; formed C1–H4
reaction energy: -25.2 ± 0.8 kcal/mol
barrier: 59.1 ± 0.8 kcal/mol

reactant: N#CC(=O)C(=O)S[C@@:1]12C[C@@H:2]1N2
product: N#CC(=O)C(=O)S[CH:1]1C[C:2]N1
bonds: broken C1–C2, C2–H3; formed C1–H3
reaction energy: 5.8 ± 0.8 kcal/mol
barrier: 65.3 ± 0.8 kcal/mol

reactant: N[C@H:3]1[C@H]([BH2:1])[CH2:2]1
product: [NH2+]=[CH:3]C1[BH2-:1][CH2:2]1
bonds: broken C2–C3; formed B1–C2
reaction energy: -9.9 ± 0.3 kcal/mol
barrier: 17.9 ± 0.4 kcal/mol

reactant: B[C@@H:1]1C[C@H:2]1N
product: [BH2-]=[CH:1]C[CH:2]=[NH2+]
bonds: broken C1–C2
reaction energy: 24.8 ± 0.4 kcal/mol
barrier: 35.7 ± 0.4 kcal/mol

reactant: N[C@@H:2]1C[C@H]1[BH2:1]
product: [NH2+]=[C:2]1CC1[BH3-:1]
bonds: broken C2–H3; formed B1–H3
reaction energy: 37.2 ± 0.3 kcal/mol
barrier: 37.7 ± 0.3 kcal/mol

reactant: N[C@H]1[C@H:2]([BH2:1])[CH2:3]1
product: NC([CH:2]=[BH:1])[CH3:3]
bonds: broken B1–H4, C2–C3; formed C3–H4
reaction energy: 13.1 ± 0.4 kcal/mol
barrier: 47.6 ± 0.4 kcal/mol

reactant: C=C(Cl)C(=[CH2:1])[NH2:2].C=[C:3]=NC(Cl)=[O:4]
product: C=C(Cl)C([CH2:1][C:3](=C)/N=C(/Cl)[OH:4])=[NH:2]
bonds: broken N2–H5; formed C1–C3, H5–O4
reaction energy: -28.4 ± 0.8 kcal/mol
barrier: 3.8 ± 0.8 kcal/mol

reactant: C=C(Cl)[C:2](N)=[CH2:1].C=[C:3]=NC(Cl)=[O:4]
product: C=C(Cl)[C:2]1(N)[CH2:1][O:4]C(Cl)=N[C:3]1=C
bonds: formed C1–O4, C2–C3
reaction energy: -26.1 ± 0.8 kcal/mol
barrier: 29.3 ± 0.8 kcal/mol

reactant: C=C(Cl)C(=[CH2:1])[NH2:2].C=C=N[C:3](Cl)=[O:4]
product: C=C=N[C:3](Cl)([CH2:1]C(C(=C)Cl)=[NH:2])[OH:4]
bonds: broken N2–H5; formed C1–C3, H5–O4
reaction energy: -10.6 ± 0.8 kcal/mol
barrier: 31.5 ± 0.9 kcal/mol